Lowest calculated barriers found (electronic energies, gas phase; products apart; from a machine-learned potential)

product, barrier, reaction energy (kcal/mol)

BC/C=C(F)\C(S)=C\N=C=C
C=C=NC1[BH2-]CC=C(F)C1=[SH+]	17.9 ± 0.8	-1.4 ± 0.8  (ring closure (ring of 6))
BC/C=C(/F)C1C=NC(=C)S1	53.6 ± 0.8	-27.7 ± 0.8
BC/C=C(/F)C(S)/C=N\C#C	66.5 ± 0.8	+15.4 ± 0.8  ([1,5] hydrogen shift)

---

COB1CCC1C
C=CCCBOC	44.7 ± 0.5	+2.8 ± 0.5
C/C=C/CBOC	64.8 ± 0.6	+0.3 ± 0.5
C=CC(C)BOC	69.6 ± 0.6	+2.9 ± 0.5
CCC(C)B1CO1	84.7 ± 0.5	+8.7 ± 0.5
CCCCB1CO1	84.9 ± 0.5	+8.1 ± 0.5

---

O=C(Br)N1CCCN1
Br.O=C1N2CCCN12	48.2 ± 0.6	+40.3 ± 0.6  (loss of hydrogen bromide)
N=CCC/N=C(\O)Br	68.1 ± 0.6	-2.1 ± 0.6
O=C=NNCCCBr	76.7 ± 0.6	+14.2 ± 0.6
N=CCC/N=C(/O)Br	88.1 ± 2.1	+1.2 ± 0.6

---

OCC/C=N\C#CBr
OC/C=C/N=C=CBr	47.0 ± 0.6	-12.3 ± 0.6  ([1,5] hydrogen shift)
BrC#CNC1CCO1	60.1 ± 0.6	+9.0 ± 0.6
C=C/C=N\C#CBr.O	60.5 ± 0.6	+8.4 ± 0.6  (loss of water)
BrC1=C=NCCCO1	63.8 ± 0.6	-1.2 ± 0.6
C=CN=C=C(Br)CO	67.8 ± 0.6	-14.0 ± 0.6  ([1,5] shift of a group)
C=CO.C=NC#CBr	70.0 ± 0.6	+24.9 ± 0.6
BrC1=[C-][NH+]=CCCO1	72.4 ± 0.6	+13.8 ± 0.6

---

CCN=C=NC#CF
C/C=N\C1=NC/1=C\F	54.3 ± 0.6	-5.2 ± 0.6
C/C=N\[C]NC#CF	71.6 ± 0.6	+26.8 ± 0.6  ([1,4] hydrogen shift)
CCC1=NN1C#CF	72.1 ± 2.1	+41.6 ± 0.6
C=C.N=C=NC#CF	72.5 ± 0.7	+21.4 ± 0.6  (loss of ethylene)

---

C#CC(=C=S)NC
C#C/C(=C\[S-])[NH+]=C	31.8 ± 0.5	+0.3 ± 0.5  ([1,4] hydrogen shift)
C#C/C([C]S)=N\C	46.0 ± 0.5	+34.9 ± 0.5  ([1,4] hydrogen shift)
C=C=C=C=S.C=N	48.9 ± 0.5	+14.2 ± 0.5
C=[NH+]C1=C([S-])C1=C	50.5 ± 2.1	+19.1 ± 0.5
C=C1C(=S)/C1=N\C	72.2 ± 2.1	+8.2 ± 0.5

---

C[Si@@H](ON)[C@](C)(O)N=O
CC(=O)N(O)[SiH](C)ON	7.5 ± 0.6	-44.7 ± 0.6
C/C(O)=[N+](/[O-])O[SiH](C)N	39.5 ± 0.6	-44.9 ± 0.7
C[Si@H]1ONN(O)[C@@]1(C)O	41.4 ± 0.6	+1.8 ± 0.6
C=C(O)[SiH](C)ON.N=O	50.6 ± 0.6	+28.8 ± 0.6
C=C(N=O)[SiH](C)ON.O	71.0 ± 0.6	+15.5 ± 0.6  (loss of water)

---

C=C(OC)[SiH2]C(=O)S
C=C(OC)[SiH2]S.[C-]#[O+]	24.5 ± 0.6	-13.4 ± 0.6  (loss of carbon monoxide)
C=C(OC)[SiH2]C(O)=S	30.8 ± 0.6	+1.0 ± 0.6  ([1,3] hydrogen shift)
C=C(OC)/[SiH]=C(/O)S	59.3 ± 0.6	+32.5 ± 0.6  ([1,3] hydrogen shift)